Lowest calculated barriers found (gas phase, no zero-point energy; ±0.6 kcal/mol)

CBCc1ccco1

| product | barrier (kcal/mol) | reaction energy (kcal/mol) |
|---|---|---|
| C=[BH-]CC1=[O+]CC=C1 | 46 | 39 |
| C=C1C=CC(BC)O1 | 62 | 15 |
| CB1CC12C=CCO2 | 74 | 37 |